Calculated relative energies of isomers, kJ/mol (electronic energies, gas phase; best shapes found; from a machine-learned potential, ±3 kJ/mol)

C#CC#CC(=N)CCC  0
C#C/C=C1N=C/1CCC  67
C=C=C=C1N=C1CCC  105
C=C=C=C1C(=N)C1CC  107

C=C(/N=C(/C)F)C(N)=O  0
C/C(F)=N/C1CNC1=O  46
C/C(F)=N/C(=C=O)CN  120
CC1(F)N=C(CN)C1=O  126
C=C(F)/N=C(\C=O)CN  152
C/C(F)=N/C1=C(O)NC1  152
C=C(F)NC(=C=O)CN  177

C[C@@H]1CCO[C@@H]1Cl  0
CCC(C)(Cl)C=O  3
CC1(Cl)CCOC1  15
C[C@@H]1COC[C@@H]1Cl  23
ClCC1CCOC1  26
C=CC(C)(Cl)CO  49

CC(C)C1(C)OCOC1(C)C  0
C=C(C)C(C)(OCO)C(C)C  64
C=C(C(C)C)C(C)(C)OCO  72